Hydrogen transfer between molecules: 15 computed examples (electronic energies, gas phase; relative to the pair in contact; products in contact; ±3 kJ/mol)

barrier, reaction energy in kJ/mol
CC(=O)CC[Si](C)(C)Cl.C[O-]>>C=C([O-])CC[Si](C)(C)Cl.CO  19  -17
C[Si](C)(Cl)CC1CCC1.[OH-]>>O.[CH2-][Si](C)(Cl)CC1CCC1  16  -25
C[O-].C[Si](C)(Cl)CCF>>CO.C[Si](C)(Cl)[CH-]CF  7  -26
C[Si](C)(Cl)CCN.[OH-]>>O.[CH2-][Si](C)(Cl)CCN  27  +5
C=[O+]C.C[Si](C)(Cl)Cc1ccco1>>C=[O+][CH2-].C[Si](C)(Cl)CC1=[O+]CC=C1  153  +130
CS(=O)C[Si](C)(C)Cl.C[S-]>>C/S([O-])=C\[Si](C)(C)Cl.CS  52  +50
C[Si](C)(Cl)CF.[CH2-]C#N>>CC#N.[CH2-][Si](C)(Cl)CF  47  -7
C[O-].C[Si](C)(Cl)Cc1cccs1>>CO.C[Si](C)(Cl)Cc1c[c-]cs1  19  +6
COC[Si](C)(C)Cl.[OH-]>>CO[CH-][Si](C)(C)Cl.O  34  +16
C[Si](C)(Cl)CBr.[CH2-]C#N>>CC#N.C[Si](C)(Cl)[CH-]Br  48  -2
CC#CC[Si](C)(C)Cl.[F-]>>C[C-]=C=C[Si](C)(C)Cl.F  60  -11
CC(=O)[O-].C[Si](C)(Cl)CS>>CC(=O)O.C[Si](C)(Cl)C[S-]  1  -26
C=C[O-].C[Si](C)(Cl)CC#N>>CC=O.C[Si](C)(Cl)[CH-]C#N  52  -31
C[Si](C)(Cl)CC=O.[CH2-]C#N>>CC#N.C[Si](C)(Cl)/C=C\[O-]  18  -99
C=CCC[Si](C)(C)Cl.[OH-]>>C=CCC[Si]([CH2-])(C)Cl.O  21  +1